Calculated start, saddle point and product (gas phase, no zero-point energy; from a machine-learned potential, ±0.02 eV)

CO[C@]1(O)C=C[C@@H]1ON → CO/C(O)=C\C=C\ON (ring opening)

Start (Å)
C -1.9 0.3 -0.8
O -0.8 1.2 -0.5
C -0.0 0.7 0.6
O -0.8 0.4 1.7
C 1.2 1.5 0.8
C 2.1 0.5 0.6
C 1.0 -0.5 0.3
O 1.1 -1.0 -1.0
N 0.3 -2.2 -1.1
H -1.6 -0.7 -0.8
H -2.7 0.5 -0.1
H -2.2 0.6 -1.8
H -1.2 1.2 2.0
H 1.3 2.6 1.1
H 3.2 0.5 0.5
H 0.9 -1.3 1.0
H -0.2 -2.0 -2.0
H 0.9 -2.9 -1.3

Saddle point (Å), 1.21 eV above the start
C -1.7 0.6 -0.9
O -0.7 1.5 -0.4
C -0.1 1.1 0.8
O -1.0 1.2 1.9
C 1.2 1.4 1.0
C 1.9 0.4 0.3
C 1.0 -0.6 0.1
O 1.0 -1.3 -1.1
N 0.5 -2.6 -0.9
H -1.3 -0.4 -1.1
H -2.6 0.5 -0.2
H -2.1 1.0 -1.8
H -1.8 1.6 1.6
H 1.6 2.1 1.7
H 2.9 0.5 -0.1
H 0.6 -1.2 1.0
H -0.0 -2.8 -1.7
H 1.3 -3.2 -1.0

Product (Å), -0.42 eV from the start
C -2.0 -0.3 0.9
O -1.3 0.8 0.2
C -0.4 1.4 1.0
O -0.9 2.3 1.9
C 0.9 1.2 0.9
C 1.6 0.2 0.1
C 1.1 -0.5 -0.9
O 1.9 -1.3 -1.7
N 1.1 -2.1 -2.6
H -1.3 -1.0 1.1
H -2.5 0.1 1.8
H -2.7 -0.6 0.2
H -1.7 2.6 1.6
H 1.5 1.8 1.6
H 2.7 0.1 0.3
H 0.1 -0.4 -1.3
H 1.5 -1.9 -3.5
H 1.3 -3.0 -2.3

Changing bonds at start, saddle and product (Å; atoms numbered as listed): C3-C7 1.58, 2.16, 3.08


N=C([O-])CBr → O=C1CN1.[Br-] (loss of bromide)

Start (Å)
C 0.7 -0.6 -0.2
C -0.5 0.5 0.0
O -0.3 1.6 -0.4
N -1.5 -0.1 0.5
Br 2.3 -0.0 0.7
H 0.9 -0.6 -1.3
H 0.4 -1.5 0.2
H -2.3 0.6 0.5

Saddle point (Å), 0.97 eV above the start
C 0.3 -0.5 -0.1
C -0.5 0.7 0.3
O -0.3 1.9 0.3
N -1.5 -0.2 0.3
Br 2.9 -0.3 0.1
H 0.6 -0.6 -1.1
H 0.4 -1.3 0.6
H -2.2 0.2 -0.3

Product (Å), 0.01 eV from the start
C 0.6 0.2 0.7
C -0.6 0.9 0.4
O -1.2 1.9 0.2
N -0.7 -0.4 0.3
Br 0.2 -1.8 -2.5
H 1.3 0.1 -0.1
H 0.9 -0.1 1.7
H -0.7 -0.9 -0.6

Bond lengths, start to saddle to product (Å; atoms in order): C1-Br5 1.97, 2.60, 3.70; C1-N4 2.35, 1.90, 1.52